Loss of water, calculated barrier and reaction energy (gas phase, no zero-point energy; products apart; closed-shell steps only; from a machine-learned potential, ±0.6 kcal/mol)

barrier, reaction energy in kcal/mol
N#Cc1ccc(CC(N)(O)CO)cc1 → N#Cc1ccc(CC(=N)CO)cc1.O: 52.1, 13.1
CC(N)(O)[Si](C)(C)C → CC(=N)[Si](C)(C)C.O: 49.9, 9.9
CC(N)(O)OC(F)(F)F → CC(=N)OC(F)(F)F.O: 59.4, 12.7
COCCC(N)O → COC/C=C/N.O: 60.3, 17.0
C=C(O)/C(N)=C(\C)SC → C#C/C(N)=C(\C)SC.O: 84.6, 28.9
N[C@](O)(C[C@@H]1CO1)c1cccs1 → N/C(=C\C1CO1)c1cccs1.O: 53.3, 10.7